Calculated barriers (gas phase, electronic energies; closed-shell steps only; machine-learned potential)

**CC1=C=CCN=C1S**
→ C#C/C(C)=C(/S)N=C: barrier 111 ± 2 kJ/mol
→ CC1=C=CCNC1=S: barrier 119 ± 2 kJ/mol
→ C=CC#CC.N#CS: barrier 139 ± 3 kJ/mol
→ CC1=C(S)NCC#C1: barrier 249 ± 2 kJ/mol

* * *

**C=C=C1OCC[C@H](C)[C@H]1C**
→ C=CC(=O)[C@H](C)[C@@H](C)C=C: barrier 246 ± 2 kJ/mol

* * *

**CO/C(N)=C1\CC1F**
→ COC(=N)C1=CC1.F: barrier 143 ± 2 kJ/mol
→ C[C@]1(C(N)=O)C[C@@H]1F: barrier 248 ± 2 kJ/mol
→ CO.N=C=C1CC1F: barrier 255 ± 2 kJ/mol

* * *

**NCCC1CN(S)C1=O**
→ O=C1NCCC1CNS: barrier 185 ± 3 kJ/mol
→ NCCC1C[SH+]N=C1[O-]: barrier 258 ± 9 kJ/mol
→ C=CC1CN(S)C1=O.N: barrier 294 ± 3 kJ/mol
→ NCCC(=C=O)CNS: barrier 342 ± 3 kJ/mol
→ NCCC1=C(O)N(S)C1: barrier 385 ± 3 kJ/mol

* * *

**C/N=C1\CC12CO2**
→ C=N/C(C)=C1/CO1: barrier 199 ± 2 kJ/mol
→ C/N=C1C=C\1CO: barrier 284 ± 2 kJ/mol
→ C=NC1=C(CO)C1: barrier 293 ± 2 kJ/mol

* * *

**CN(OCN)C(C)(N)C#N**
→ C=N.CN(O)C(C)(N)C#N: barrier 222 ± 3 kJ/mol